Calculated reactions, lowest barriers found (gas phase, no zero-point energy; relative to the pair in contact; products in contact; from a machine-learned potential)

reaction, barrier, reaction energy (kcal/mol)
C=[O+]C.COCN>>C=O.C[O+](C)CN  6.9 ± 0.5  -19.0 ± 0.5
COCCC(C)=O.O=[N+]=O>>C/[O+]=C/CC(C)=O.O=[NH+][O-]  19.5 ± 0.7  -24.4 ± 0.7
COCCC(C)=O.O=[N+]=O>>C/[O+]=C/CC(C)=O.O=NO  38.3 ± 2.2  -28.1 ± 0.7
COCCC(C)=O.O=[N+]=O>>C[OH+]C/C=C(/C)O[N+](=O)[O-]  46.2 ± 0.7  10.9 ± 0.7
COC.[Cl-]>>CCl.C[O-]  44.4 ± 0.3  42.9 ± 0.3